Loss of isocyanic acid: 10 computed examples (gas phase, electronic energies; reactants and products apart; closed-shell steps only; ±0.6 kcal/mol)

barrier, reaction energy in kcal/mol
C#CC(C(N)=O)C(=O)ON → C=C=CC(=O)ON.N=C=O: 53.9, 10.6
CC(N)C(=N)O → C[CH-][NH3+].N=C=O: 69.4, 88.7
C[C@@H]1OC[C@]1(C)OC#N → CC1=COC1C.N=C=O: 38.8, -2.6
C[C@@H]1S[C@@]1([SiH3])C(N)=O → C[C@@H]1S[C@@H]1[SiH3].N=C=O: 82.7, 20.0
CC(N)C(=N)O → CCN.N=C=O: 91.7, 7.9
C#CC(C(N)=O)C(=O)ON → C#C/C=C(\O)ON.N=C=O: 49.4, 32.8
NC(=O)c1ccnc(O)c1 → N=C=O.Oc1ccccn1: 83.9, 16.5
Cc1c[nH]cn1.N#COC(N)F → CC1=NCN=C1.N=C=O.N=CF: 21.2, 4.7
CC1(N=O)C(=O)NC1=S → CC1=NOC1=S.N=C=O: 52.0, 5.7
CCOC(C)CC(N)=O → CCOC(C)C.N=C=O: 90.2, 17.4